Computed reactions, easiest found (gas phase, no zero-point energy; products apart; machine-learned potential, ±3 kJ/mol)

product, barrier, reaction energy (kJ/mol)

Start: C=CC(O)(/C=C/SF)CCC
CCC[C@]1(O)[C@H]2[C@@H](SF)C[C@H]21	222	+40
C=CC(=C/CC)/C=C/SF.O	292	+39  (loss of water)